Calculated relative energies of isomers, kJ/mol (gas phase, no zero-point energy; best shapes found; from a machine-learned potential, ±3 kJ/mol)

| isomer | energy |
|---|---|
| C=C/C=C(\C)N(S)C#CS | 0 |
| C=C(/C=C\C)N(S)C#CS | 14 |
| C=C/C=C(\C)[N+](S)=C=C[S-] | 26 |
| CC1(N(S)C#CS)C=CC1 | 50 |

| isomer | energy |
|---|---|
| C=CC(N)[Se]C | 0 |
| C[Se][C@H]1N[C@@H]1C | 38 |
| C=[C-]C([NH3+])[Se]C | 290 |